Calculated reactions, lowest barriers found (electronic energies, gas phase; products apart; closed-shell steps only; from a machine-learned potential)

reactant: O=C(Cl)C#CC1C=CC1
product: C=C/C=C\C#CC(=O)Cl
barrier: 141 ± 3 kJ/mol
reaction energy: -63 ± 3 kJ/mol

reactant: O=C(Cl)C#CC1C=CC1
product: Cl.O=C=C=C=C1C=CC1
barrier: 201 ± 3 kJ/mol
reaction energy: 113 ± 3 kJ/mol

reactant: O=C(Cl)C#CC1C=CC1
product: O=C=C(Cl)/C=C1\C=CC1
barrier: 272 ± 3 kJ/mol
reaction energy: -10 ± 3 kJ/mol

reactant: O=C(Cl)C#CC1C=CC1
product: OC(Cl)=C=C=C1C=CC1
barrier: 274 ± 3 kJ/mol
reaction energy: 90 ± 3 kJ/mol

reactant: O=C(Cl)C#CC1C=CC1
product: ClC1=C=C2[C@@H]3[C@H]2C[C@@H]3O1
barrier: 274 ± 3 kJ/mol
reaction energy: 234 ± 3 kJ/mol

reactant: O=C(Cl)C#CC1C=CC1
product: O=C(Cl)/C=C1/[C@@H]2C=C[C@H]12
barrier: 302 ± 9 kJ/mol
reaction energy: 38 ± 3 kJ/mol

reactant: C=C/N=C1/CCC=CN1N
product: NC/C=N\C1=NC=CCC1
barrier: 233 ± 9 kJ/mol
reaction energy: -86 ± 3 kJ/mol

reactant: CC(=C=C=O)CC(=N)Br
product: Br.CC(=C=C=O)CC#N
barrier: 156 ± 3 kJ/mol
reaction energy: 26 ± 3 kJ/mol

reactant: CC(=C=C=O)CC(=N)Br
product: Br.CC(=C=C=O)C=C=N
barrier: 170 ± 3 kJ/mol
reaction energy: 104 ± 3 kJ/mol

reactant: CC(=C=C=O)CC(=N)Br
product: C=C(Br)NC(=O)C#CC
barrier: 172 ± 3 kJ/mol
reaction energy: -18 ± 3 kJ/mol

reactant: C=C=CC(C)(C=S)[SiH2]SC
product: C=C(/C=C(\C)C=S)[SiH2]SC
barrier: 135 ± 3 kJ/mol
reaction energy: -72 ± 3 kJ/mol

reactant: C=C=CC(C)(C=S)[SiH2]SC
product: C=C/C=C(/C)C=S.C[S+]=[SiH-]
barrier: 170 ± 3 kJ/mol
reaction energy: 80 ± 3 kJ/mol

reactant: C=C=CC(C)(C=S)[SiH2]SC
product: C=C=C[C@]1(C)CS[Si@H]1SC
barrier: 193 ± 3 kJ/mol
reaction energy: -112 ± 3 kJ/mol

reactant: C=C=CC(C)(C=S)[SiH2]SC
product: C=C[C@H]1[Si@H](SC)[C@@]1(C)C=S
barrier: 227 ± 3 kJ/mol
reaction energy: -19 ± 3 kJ/mol

reactant: C=C=CC(C)(C=S)[SiH2]SC
product: C#C[C@H]1[C@H](S)[C@@]1(C)[SiH2]SC
barrier: 247 ± 3 kJ/mol
reaction energy: 37 ± 3 kJ/mol

reactant: O=NC#CC#CC1=CN1
product: N=CC#CC#CC#[N+][O-]
barrier: 31 ± 9 kJ/mol
reaction energy: -304 ± 9 kJ/mol

reactant: O=NC#CC#CC1=CN1
product: O=NC#CC=C=C1C=N1
barrier: 267 ± 9 kJ/mol
reaction energy: -75 ± 9 kJ/mol

reactant: [S-]C1=NC[O+]=C1
product: C=NC(=S)C=O
barrier: 8 ± 2 kJ/mol
reaction energy: -64 ± 2 kJ/mol

reactant: CC(C)=CC(O)O
product: CC(C)=CC=O.O
barrier: 188 ± 1 kJ/mol
reaction energy: 25 ± 1 kJ/mol

reactant: CC(C)=CC(O)O
product: C=C(C)/C=C\O.O
barrier: 276 ± 1 kJ/mol
reaction energy: 62 ± 1 kJ/mol

reactant: CC(C)=CC(O)O
product: C=C(C)C.O=CO
barrier: 310 ± 1 kJ/mol
reaction energy: 1 ± 1 kJ/mol

reactant: CCC1SN1C#N
product: CC/C=[N+](\[S-])C#N
barrier: 139 ± 2 kJ/mol
reaction energy: 26 ± 2 kJ/mol

reactant: CCC1SN1C#N
product: C/C=C\SN=C=N
barrier: 162 ± 2 kJ/mol
reaction energy: -19 ± 2 kJ/mol

reactant: CCC1SN1C#N
product: C/C=C/SN=C=N
barrier: 163 ± 2 kJ/mol
reaction energy: -21 ± 2 kJ/mol

reactant: CCC1SN1C#N
product: CCS/C=N/C#N
barrier: 195 ± 9 kJ/mol
reaction energy: -97 ± 2 kJ/mol

reactant: CCC1SN1C#N
product: C/C=C/N(S)C#N
barrier: 218 ± 2 kJ/mol
reaction energy: -12 ± 2 kJ/mol